Dissociation, calculated (gas phase, no zero-point energy; products in contact; closed-shell steps only; machine-learned potential)

reaction energy, barrier in kcal/mol
C=C=C1[C@H](C)N[C@]1(C)Br → C=C=C1C(C)=[NH+]C1C.[Br-]: +4 ± 1, 14 ± 1
NNC(O)(NO)O[SiH3] → NN/C(O)=[NH+]/O.[O-][SiH3]: +22 ± 1, 31 ± 1
CC1(N(N)SOC(=O)F)CC1 → CC1(N=[NH2+])CC1.O=C(F)O[S-]: +35 ± 1, 45 ± 1
COC(=S)CON → C[O-].NOCC#[S+]: +95 ± 2, 98 ± 2